Reactions found by calculation (gas phase, electronic energies; closed-shell steps only)

reactant: C=[C:1]=C1C[CH2:2][CH2:3][CH:4]1CCC
product: C=[CH:1]/C(C[CH:2]=[CH2:3])=[CH:4]\CCC
bonds: broken C2–H5, C3–C4; formed C1–H5
barrier: 344 ± 9 kJ/mol
reaction energy: 20 ± 2 kJ/mol

reactant: C=[C:1]=C1C(CCC)[CH2:4][CH2:3][CH2:2]1
product: C=[CH:1]C(C(CCC)[CH:4]=[CH2:3])=[CH2:2]
bonds: broken C2–C3, C4–H5; formed C1–H5
barrier: 348 ± 9 kJ/mol
reaction energy: 24 ± 2 kJ/mol